Computed reactant, transition state and product (electronic energies, gas phase; machine-learned potential, ±0.6 kcal/mol)

CC[C@@H](C)[C@@](C)(N)OP → CCC(C)C(C)=N.O=[PH3]

Start (Å)
C 0.845 -1.571 -1.526
C -0.376 -0.654 -1.471
C -0.916 -0.261 -0.088
C -1.354 -1.492 0.700
C -0.013 0.669 0.743
C -0.774 1.296 1.898
N 1.122 -0.018 1.272
O 0.305 1.828 -0.108
P 1.740 1.951 -0.882
H 0.969 -1.963 -2.534
H 0.746 -2.421 -0.852
H 1.769 -1.044 -1.285
H -1.200 -1.160 -1.979
H -0.180 0.248 -2.052
H -1.805 0.343 -0.291
H -2.010 -2.109 0.084
H -1.906 -1.222 1.598
H -0.502 -2.093 1.006
H -1.122 0.536 2.592
H -0.115 1.981 2.432
H -1.621 1.863 1.519
H 1.677 0.588 1.862
H 1.720 -0.410 0.561
H 1.268 2.209 -2.194
H 1.988 3.320 -0.633

Saddle point (Å), 32.1 kcal/mol above the start
C 0.786 -1.694 -1.425
C -0.403 -0.743 -1.340
C -0.931 -0.383 0.055
C -1.301 -1.650 0.842
C -0.061 0.459 0.953
C -0.770 1.264 1.993
N 1.235 0.274 1.000
O 0.066 2.286 -0.558
P 1.484 2.073 -1.065
H 0.982 -1.938 -2.469
H 0.593 -2.631 -0.903
H 1.694 -1.266 -1.008
H -1.245 -1.208 -1.858
H -0.196 0.178 -1.881
H -1.841 0.197 -0.100
H -1.949 -2.283 0.235
H -1.832 -1.414 1.764
H -0.410 -2.220 1.102
H -1.374 0.621 2.634
H -0.067 1.818 2.611
H -1.428 1.972 1.493
H 1.660 0.828 1.738
H 1.774 0.667 -0.019
H 1.522 1.955 -2.476
H 2.263 3.248 -0.949

Product (Å), 4.2 kcal/mol from the start
C 0.861 -2.343 -0.835
C 0.066 -1.085 -1.166
C -0.665 -0.451 0.017
C -1.548 -1.460 0.757
C 0.250 0.281 0.974
C -0.414 0.929 2.158
N 1.503 0.354 0.734
O -0.570 2.788 -0.631
P 0.620 2.892 -1.496
H 1.365 -2.718 -1.726
H 0.213 -3.139 -0.469
H 1.616 -2.136 -0.081
H -0.681 -1.324 -1.927
H 0.740 -0.345 -1.600
H -1.321 0.330 -0.380
H -2.134 -2.036 0.040
H -2.243 -0.966 1.432
H -0.950 -2.161 1.340
H -0.800 0.177 2.846
H 0.291 1.561 2.695
H -1.249 1.540 1.822
H 1.960 0.898 1.466
H 1.710 2.079 -1.157
H 0.428 2.580 -2.853
H 1.204 4.165 -1.590

Changing bonds at start, saddle and product (Å; atoms numbered as listed): C5–O8 1.47, 2.37, 3.09; N7–H23 1.01, 1.22, 2.57; P9–H23 2.77, 1.78, 1.40


CNC(C)(N)CP → CC(=N)CP.CN (loss of methylamine)

Start (Å)
C 1.550 -1.063 -1.456
N 0.321 -0.310 -1.239
C 0.203 0.342 0.060
C 0.500 -0.562 1.257
N 1.197 1.412 0.064
C -1.226 0.903 0.160
P -2.560 -0.391 0.161
H 1.583 -1.385 -2.494
H 2.399 -0.410 -1.272
H 1.650 -1.948 -0.819
H -0.479 -0.916 -1.376
H -0.127 -1.454 1.237
H 1.544 -0.867 1.250
H 0.307 -0.032 2.192
H 0.993 2.051 -0.694
H 1.149 1.932 0.931
H -1.299 1.536 1.044
H -1.398 1.526 -0.720
H -3.658 0.494 0.207
H -2.595 -0.656 1.547

Saddle point (Å), 54.0 kcal/mol above the start
C 1.389 -1.155 -1.395
N 0.440 -0.053 -1.217
C 0.256 0.548 0.204
C 0.685 -0.433 1.292
N 1.135 1.654 -0.018
C -1.228 0.913 0.344
P -2.385 -0.538 0.236
H 1.501 -1.356 -2.458
H 2.345 -0.848 -0.985
H 1.040 -2.053 -0.892
H -0.450 -0.262 -1.663
H 0.142 -1.382 1.273
H 1.752 -0.620 1.220
H 0.499 0.045 2.253
H 0.889 1.001 -1.366
H 0.805 2.498 0.437
H -1.352 1.463 1.275
H -1.483 1.592 -0.473
H -3.597 0.165 0.403
H -2.325 -0.977 1.574

Product (Å), 9.3 kcal/mol from the start
C 0.876 -0.716 -2.480
N -0.001 0.458 -2.528
C 0.503 0.560 1.216
C 0.895 0.054 2.574
N 1.409 0.870 0.376
C -0.976 0.641 0.925
P -1.719 -1.052 0.695
H 0.879 -1.309 -3.397
H 1.893 -0.393 -2.271
H 0.562 -1.356 -1.657
H -0.950 0.168 -2.720
H 0.655 -1.007 2.664
H 1.963 0.183 2.717
H 0.348 0.575 3.361
H 0.268 1.060 -3.294
H 0.976 1.151 -0.506
H -1.491 1.177 1.722
H -1.125 1.168 -0.016
H -3.064 -0.630 0.600
H -1.844 -1.403 2.058

Bond lengths, start to saddle to product (Å; atoms in order): N2–C3 1.46, 1.55, 3.78; N5–H15 1.01, 1.52, 3.85; N2–H15 2.51, 1.16, 1.01